Computed reactions, easiest found (electronic energies, gas phase; ±0.05 eV)

Start: C=C(CO/C=C\OC(F)(F)F)[Si](C)(C)C
- C=C(CC(C=O)OC(F)(F)F)[Si](C)(C)C: reaction energy -0.85 eV, barrier 1.43 eV